Easiest reactions found, calculated (gas phase, no zero-point energy; reactants and products apart; closed-shell steps only; from a machine-learned potential)

**C/C(N=O)=C(\C)OC(C)CO**
1. C[C@@H]1CO[C@](C)([C@@H](C)N=O)O1; barrier 48.2 ± 0.8 kcal/mol, ΔE -9.8 ± 0.8 kcal/mol
2. C/C=C/O.CC(=O)/C(C)=N\O; barrier 50.5 ± 0.8 kcal/mol, ΔE -5.6 ± 0.8 kcal/mol
3. C/C(=N/O)[C@@]1(C)O[C@]1(C)CO; barrier 51.9 ± 2.2 kcal/mol, ΔE -11.0 ± 0.8 kcal/mol

**N/C=C(/SN)C(=O)F**
1. F.N=CC(=C=O)SN; barrier 28.5 ± 0.6 kcal/mol, ΔE 34.1 ± 0.6 kcal/mol
2. NC(N)C(=S)C(=O)F; barrier 53.8 ± 0.6 kcal/mol, ΔE 10.7 ± 0.6 kcal/mol
3. N.N=CC(=S)C(=O)F; barrier 60.1 ± 0.6 kcal/mol, ΔE 25.7 ± 0.6 kcal/mol
4. NC1NS/C1=C(\O)F; barrier 92.9 ± 0.6 kcal/mol, ΔE 44.8 ± 0.6 kcal/mol

**C[C@@H]1C=[NH+][CH-][C@@]1(F)S**
1. CC1C=[NH+]C=C1[S-].F; barrier 14.7 ± 0.6 kcal/mol, ΔE -11.3 ± 0.6 kcal/mol
2. C[C@H]1C(S)=CN[C@H]1F; barrier 17.9 ± 0.6 kcal/mol, ΔE -36.1 ± 0.6 kcal/mol
3. C[C@@H]1C=[NH+]C[C@@]1(F)[S-]; barrier 22.1 ± 0.6 kcal/mol, ΔE -4.0 ± 0.6 kcal/mol
4. CC1=CNCC1(F)S; barrier 28.8 ± 0.6 kcal/mol, ΔE -30.9 ± 0.6 kcal/mol
5. C[C@@H]1C=NC[C@@]1(F)S; barrier 42.2 ± 0.6 kcal/mol, ΔE -34.3 ± 0.6 kcal/mol

**O/C=C1\OC[C@@H]2C[C@]12NBr**
1. Br.C=CCO/C(C#N)=C\O; barrier 34.8 ± 0.7 kcal/mol, ΔE -9.1 ± 0.8 kcal/mol
2. C=CC/C(NBr)=C(\O)C=O; barrier 52.3 ± 0.7 kcal/mol, ΔE -8.8 ± 0.7 kcal/mol
3. O/C=C1\OCCC\C1=N/Br; barrier 78.1 ± 0.7 kcal/mol, ΔE -19.0 ± 0.7 kcal/mol
4. CC1COC(C=O)=C1NBr; barrier 80.7 ± 0.7 kcal/mol, ΔE -18.7 ± 0.7 kcal/mol
5. O/C=C1\OCCC\C1=N\Br; barrier 84.5 ± 0.7 kcal/mol, ΔE -17.3 ± 0.7 kcal/mol

**C=C(N)[C@@H]1CC[SiH2][C@H]1Cl**
1. CC(=N)[C@@H]1CC[SiH2][C@H]1Cl; barrier 63.2 ± 0.6 kcal/mol, ΔE -4.0 ± 0.6 kcal/mol

**NC[SiH2]CC1=C/C(=N/N)O1**
1. NC[SiH2]CC(=O)C=C=NN; barrier 14.9 ± 0.7 kcal/mol, ΔE -12.0 ± 0.7 kcal/mol
2. C=C=C/C(=N/N)O[SiH2]CN; barrier 40.6 ± 0.7 kcal/mol, ΔE -26.1 ± 0.7 kcal/mol
3. NC[Si@@H]1C[C@]12C=C(NN)O2; barrier 70.7 ± 0.7 kcal/mol, ΔE 27.4 ± 0.7 kcal/mol

**C#CC(C)Cl.C=CS/C=C/F**
1. CC(Cl)=C=CCCS/C=C/F; barrier 28.6 ± 0.8 kcal/mol, ΔE -27.0 ± 0.8 kcal/mol
2. CC(Cl)=C=CC(C)S/C=C/F; barrier 33.5 ± 0.8 kcal/mol, ΔE -29.6 ± 0.8 kcal/mol

**C#CC(F)(BC)CCC**
1. CBC=C=C(F)CCC; barrier 7.6 ± 0.6 kcal/mol, ΔE -7.2 ± 0.6 kcal/mol
2. CCC/C(F)=C1/CB1C; barrier 43.1 ± 0.6 kcal/mol, ΔE -7.4 ± 0.6 kcal/mol
3. C#C/C(BC)=C/CC.F; barrier 58.2 ± 0.6 kcal/mol, ΔE 3.6 ± 0.6 kcal/mol

**CC1=C(Br)C(C)N(C)CN1**
1. CC1=C(Br)C(C)[NH+](C)C[N-]1; barrier 54.1 ± 0.7 kcal/mol, ΔE 33.1 ± 0.7 kcal/mol
2. CC1=NCN(C)[C@@H](C)[C@H]1Br; barrier 91.1 ± 0.7 kcal/mol, ΔE -3.0 ± 0.7 kcal/mol

**COC1=CCNOC1**
1. C=C(CCN=O)OC; barrier 57.5 ± 0.6 kcal/mol, ΔE 10.8 ± 0.6 kcal/mol
2. COC1=CC(N)OC1; barrier 65.8 ± 0.6 kcal/mol, ΔE -37.6 ± 0.6 kcal/mol
3. CC1CNOCC1=O; barrier 75.8 ± 2.1 kcal/mol, ΔE -20.8 ± 0.6 kcal/mol
4. CO/C(=C/O)C1CN1; barrier 78.8 ± 0.6 kcal/mol, ΔE -8.2 ± 0.6 kcal/mol

**CC(=O)/[O+]=C(\C)C(C)(C)C**
1. CC(=[OH+])OC1(C)CC1(C)C; barrier 24.1 ± 0.4 kcal/mol, ΔE 8.4 ± 0.4 kcal/mol
2. C=C(O)/[O+]=C(\C)C(C)(C)C; barrier 83.3 ± 0.4 kcal/mol, ΔE 19.1 ± 0.4 kcal/mol

**CNOC(N)=S.CPN1CC1N**
1. CNO[C@@](N)(S)N[C@@H]1CN1PC; barrier 36.1 ± 0.8 kcal/mol, ΔE 2.9 ± 0.8 kcal/mol